Computed reactions, easiest found (electronic energies, gas phase; reactants and products apart; closed-shell steps only)

**C=CC#CC(C)(F)CC**
* C=C=C=C=C(C)CC.F, barrier 73.4 ± 0.7 kcal/mol, energy change 29.1 ± 0.7 kcal/mol  (loss of hydrogen fluoride)
* CCC(C)=C=C=CCF, barrier 74.7 ± 0.7 kcal/mol, energy change 10.2 ± 0.6 kcal/mol  ([1,5] shift of a group)
* C=CC1=CC(C)(F)CC1, barrier 75.1 ± 0.6 kcal/mol, energy change -33.2 ± 0.6 kcal/mol

* * *

**CCN=N.FC1(F)SC1=S**
* CC[N+](=N)C(F)(F)C(=S)[S-], barrier 15.3 ± 0.8 kcal/mol, energy change -3.9 ± 0.7 kcal/mol

* * *

**COc1ccc(CC(=O)C(=O)CCN)cc1**
* COC1=C[C@@H]2O[C@@H](C(=O)CCN)C=C2C=C1, barrier 76.2 ± 1.1 kcal/mol, energy change 32.9 ± 1.1 kcal/mol

* * *

**NCCC(=O)C(=O)CCN**
* C=C(O)C(=O)CCN.C=N, barrier 43.8 ± 0.7 kcal/mol, energy change 29.9 ± 0.7 kcal/mol
* NC/C=C(\O)C(=O)CCN, barrier 47.9 ± 0.7 kcal/mol, energy change 2.5 ± 0.7 kcal/mol
* N=CCC(O)C(=O)CCN, barrier 52.5 ± 0.7 kcal/mol, energy change 1.9 ± 0.7 kcal/mol
* NCCC1(O)[NH2+]CC=C1[O-], barrier 58.1 ± 0.7 kcal/mol, energy change 22.8 ± 0.7 kcal/mol
* NCC/C(O)=C(\[O-])CC=[NH2+], barrier 60.5 ± 2.1 kcal/mol, energy change 51.6 ± 2.1 kcal/mol  ([1,5] hydrogen shift)
* NCCC(=O)C(C=O)CN, barrier 78.1 ± 0.7 kcal/mol, energy change 3.8 ± 0.7 kcal/mol